[1,2] hydrogen shift: 6 computed examples (electronic energies, gas phase; closed-shell steps only; from a machine-learned potential)

barrier, reaction energy in kcal/mol
- CC(=O)C([O-])C(C)=O → CC(=O)/C(O)=C(/C)[O-]: 45.6 ± 0.4, -20.3 ± 0.4
- O=C(C[O-])Cc1ccco1 → [O-]/C(=C/O)Cc1ccco1: 43.2 ± 0.4, 2.4 ± 0.4
- C=NOC(F)CC(C)=N → [CH]NOC(F)CC(C)=N: 80.7 ± 0.6, 41.7 ± 0.6
- COCC(=O)C[O-] → COC/C([O-])=C\O: 42.6 ± 0.3, 2.8 ± 0.3
- O=C1[C@@H]2C[C@@H](O2)N1O → O=C1C2CC(O2)[NH+]1[O-]: 52.8 ± 0.6, 24.0 ± 0.6
- O=C(C[O-])CCl → O=CC([O-])CCl: 16.9 ± 0.4, -4.2 ± 0.4